Isomers, calculated energies in kJ/mol (gas phase, no zero-point energy; best shapes found; ±3 kJ/mol)

CCCP(C#N)CCN < N=C1CCCPCCN1 < N=C1CCCP1CCN < NCCP1CCC=C1N < N#CCCCPCCN
0, 4, 6, 13, 24